Computed reactions, easiest found (gas phase, electronic energies; relative to separate molecules; machine-learned potential)

From C=C1CC(C)(S)C=N1

| product | barrier (kcal/mol) | reaction energy (kcal/mol) |
|---|---|---|
| CC1=N[C@@H]2S[C@]2(C)C1 | 42.6 ± 0.7 | -5.9 ± 0.6 |
| C=C(C)/N=C\C(C)=S | 47.4 ± 0.6 | 19.2 ± 0.6 |
| CC1=CN=C(CS)C1 | 55.4 ± 2.1 | -2.9 ± 0.6 |
| C=C1C[C@@]2(C)S[C@H]2N1 | 56.2 ± 0.6 | -1.0 ± 0.6 |
| CC1=N[C@@H]2C[C@]2(S)C1 | 72.1 ± 2.1 | 6.1 ± 0.6 |
| C=C(S)/C=N\C(=C)C | 74.0 ± 0.6 | 21.9 ± 0.6 |

From C=CC(C)(N)N.OCC(S)CS

| product | barrier (kcal/mol) | reaction energy (kcal/mol) |
|---|---|---|
| CC(N)(N)CCSC(CO)CS | 47.2 ± 0.9 | -23.1 ± 0.9 |